Lowest calculated barriers found (gas phase, no zero-point energy; relative to separate molecules; products apart, ions in contact; closed-shell steps only)

CCC(N)(CC)C(N)F

| product | barrier (eV) | reaction energy (eV) |
|---|---|---|
| CCC(N)(C=N)CC.F | 1.83 ± 0.03 | 0.67 ± 0.03 |
| C/C=C(\CC)C(N)F.N | 3.27 ± 0.03 | 0.68 ± 0.03 |
| CCC(N)CC.N=CF | 4.44 ± 0.03 | 0.97 ± 0.03 |
| CC.CCC(=N)C(N)F | 4.53 ± 0.03 | 0.73 ± 0.03 |
| CCC(F)C(N)(N)CC | 5.08 ± 0.03 | 0.09 ± 0.03 |

CN1OC=CON1C.NC/N=C1/SC1=O

| product | barrier (eV) | reaction energy (eV) |
|---|---|---|
| CN1OC[C@@H]([C@]2(/N=C\N)SC2=O)ON1C | 1.40 ± 0.05 | -1.90 ± 0.05 |
| CN1OCC(NC/N=C2/SC2=O)ON1C | 2.67 ± 0.05 | -1.12 ± 0.05 |

OC/C=C1/C=CC=[O+]1

| product | barrier (eV) | reaction energy (eV) |
|---|---|---|
| [OH+]=CCc1ccco1 | 0.80 ± 0.02 | 0.02 ± 0.01 |
| [OH2+]/C=C/c1ccco1 | 2.42 ± 0.02 | 0.89 ± 0.02 |
| C=C=C1C=CC=[O+]1.O | 2.51 ± 0.01 | 0.79 ± 0.01 |
| C=CC1=[O+]C(O)C=C1 | 2.57 ± 0.02 | -0.24 ± 0.01 |

[BH3-][SH+]CBr

| product | barrier (eV) | reaction energy (eV) |
|---|---|---|
| BSCBr.[H][H] | 0.96 ± 0.01 | -0.11 ± 0.01 |
| Br.[BH3-][S+]=C | 2.14 ± 0.01 | 0.82 ± 0.02 |

CC/C(F)=C(/CP)C(C)=N

| product | barrier (eV) | reaction energy (eV) |
|---|---|---|
| C/C=C(F)\C(CP)=C(\C)N | 1.31 ± 0.03 | 0.04 ± 0.03 |
| CC[C@@H](F)[C@]1(C(C)=N)CP1 | 2.53 ± 0.09 | -0.11 ± 0.03 |
| C=C(F)/C(CP)=C(/C)NC | 3.23 ± 0.03 | 0.51 ± 0.03 |

C=C(CC)CC(=N)Br

| product | barrier (eV) | reaction energy (eV) |
|---|---|---|
| C=C(C)CC.N#CBr | 2.16 ± 0.02 | 0.95 ± 0.02 |
| CC[C@@H]1C[C@@H]1C(=N)Br | 3.19 ± 0.02 | 0.39 ± 0.02 |
| C=C(CC)C(=N)CBr | 3.45 ± 0.03 | 0.08 ± 0.02 |
| C=C(CC)C/C=N\Br | 3.69 ± 0.02 | 0.98 ± 0.02 |
| CCC1CN=C(Br)C1 | 3.75 ± 0.02 | -0.43 ± 0.02 |

CC(C)=CNN.O=c1[nH]c(F)ns1

| product | barrier (eV) | reaction energy (eV) |
|---|---|---|
| CC(C)/C=N\N.Oc1nc(F)ns1 | 0.43 ± 0.04 | -0.12 ± 0.04 |

CC(=O)[C@@]1(C=C=O)C[C@H]1N

| product | barrier (eV) | reaction energy (eV) |
|---|---|---|
| C/C(O)=C(\C=C=O)CC=N | 0.54 ± 0.03 | -0.12 ± 0.03 |
| CC(=O)C(/C=C/N)=C/C=O | 1.97 ± 0.03 | -0.46 ± 0.03 |
| C=C1OC(=O)C[C@@]12C[C@H]2N | 3.19 ± 0.03 | -0.63 ± 0.03 |

N/C=C(/F)C1C=CCCC1

| product | barrier (eV) | reaction energy (eV) |
|---|---|---|
| N=C[C@]1(F)[C@@H]2CCCC[C@@H]21 | 1.73 ± 0.03 | 0.32 ± 0.03 |
| N=C[C@@H](F)[C@H]1C=CCCC1 | 2.92 ± 0.03 | -0.12 ± 0.03 |
| N=C[C@@]1(F)[C@@H]2CCC[C@H]1C2 | 3.22 ± 0.09 | 0.06 ± 0.03 |
| FC1=CN[C@@H]2CCCC[C@@H]12 | 3.99 ± 0.03 | -0.29 ± 0.03 |

O=C1OCSO1

| product | barrier (eV) | reaction energy (eV) |
|---|---|---|
| O=C=O.O=CS | 2.61 ± 0.02 | -1.28 ± 0.02 |
| O=COSC=O | 3.56 ± 0.02 | 0.14 ± 0.02 |

C=C1C=CNC=C1N

| product | barrier (eV) | reaction energy (eV) |
|---|---|---|
| Cc1cc[nH+][cH-]c1=N | 1.68 ± 0.02 | 0.25 ± 0.02 |
| C=C1C=C[N-]CC1=[NH2+] | 2.70 ± 0.02 | 1.72 ± 0.09 |
| N=C1[CH-][NH+]=C[C@@H]2C[C@H]12 | 4.46 ± 0.09 | 1.54 ± 0.02 |
| C=C1C[C@@H]2N[C@@H]2C1=N | 4.88 ± 0.02 | 1.02 ± 0.02 |

CCC(=N)P(C)CC

| product | barrier (eV) | reaction energy (eV) |
|---|---|---|
| C/C=C(/N)P(C)CC | 2.87 ± 0.02 | 0.12 ± 0.02 |
| CCP(C)C1(N)CC1 | 3.11 ± 0.09 | 0.57 ± 0.02 |
| CC.CCP(C)C#N | 4.19 ± 0.02 | 0.06 ± 0.02 |